Calculated relative energies of isomers, kcal/mol (electronic energies, gas phase; best shapes found; ±0.5 kcal/mol)

isomer,energy
SSC1CSCO1,0.0
OCS/C=C/SS,8.9
OCSCC=S=S,15.7
SSCC1OCS1,16.2
OCSC1CS1=S,21.5

isomer,energy
C[C@@H](S)[C@H]1CCO[C@@H]1CF,0.0
CCOC(CF)CC(C)=S,10.8
CCOC(/C=C(/C)S)CF,13.7

isomer,energy
O=[N+]([O-])/C=C\O,0.0
O=[N+](O)/C=C\[O-],5.5
O=NO/C=C\O,8.4
[O-][N+](O)=C=CO,47.3
O=[N+]([O-])C[C]O,50.1

isomer,energy
FC1=CPN=CCC1,0.0
FC1=CN(P)CC=C1,11.3
FC1=CCCN2PC12,13.3
F[C@@]12CCCN3[C@@H]1P32,17.6
FPN1C=C=CCC1,18.4
C=C/C(F)=C\PN=C,21.5
FC1=CCCN=[PH]=C1,25.8